Calculated reactions, lowest barriers found (gas phase, electronic energies)

From C=C/C(=C/OCBr)NS
* C/C=C(/C=[O+]/CBr)N[S-], Ea = 40.9 ± 0.7 kcal/mol   ΔE = +25.4 ± 2.1 kcal/mol  ([1,5] hydrogen shift)
* C[C@H]1/C(=N/S)[C@H]1OCBr, Ea = 62.4 ± 0.8 kcal/mol   ΔE = +16.6 ± 0.6 kcal/mol